[1,5] hydrogen shift, calculated (electronic energies, gas phase; closed-shell steps only)

barrier, reaction energy in kcal/mol
C/C(N)=C/C/C(O)=C(\C)N=N | C/C(N)=C/CC(=O)/C(C)=N\N | 1 ± 1 | -13 ± 1
O=Nc1ocnc(=O)c1S | O=C1N=CO/C(=N/O)C1=S | 7 ± 1 | -2 ± 1
C=CC(C#CS)=C(O)O | C=CC(=C=CS)C(=O)O | 31 ± 1 | -15 ± 1
C/C=C/N=C(\N)CC | CC/C=N\C(=N)CC | 33 ± 1 | 3 ± 1
C/C(N)=N/C(Br)=C(/Cl)C#N | CC(=N)/N=C(/Br)C(Cl)C#N | 34 ± 1 | 12 ± 1
COC1=NC=CC1 | COC1C=CC=N1 | 38 ± 1 | 13 ± 1
CC(C)=C(F)/C(F)=C\F | C=C(C)/C(F)=C(/F)CF | 41 ± 1 | -1 ± 1
N=C([SiH3])C#CC1OC1=S | NC([SiH3])=C=C=C1OC1=S | 59 ± 1 | 11 ± 1
C=C(C(=O)Cl)C1=CC1C | CC1=CC/1=C(/C)C(=O)Cl | 59 ± 1 | -9 ± 1
C=C=C=NSC(C)=O | C=C=C/N=[S+]\C(=C)[O-] | 60 ± 2 | 38 ± 2
CCS/C(C)=C(Cl)\C(F)=C/[SiH3] | C=C(SCC)/C(Cl)=C(/F)C[SiH3] | 66 ± 1 | 3 ± 1
N=CC#CC=O | NC=C=C=C=O | 69 ± 1 | 6 ± 1
C=CC1=CNC1 | C/C=C1/C=NC1 | 82 ± 1 | -5 ± 1
COC1C=C(C)C1=O | COC1=CC(C)=C1O | 98 ± 1 | 46 ± 1